Lowest calculated barriers found (electronic energies, gas phase; products apart; closed-shell steps only; from a machine-learned potential, ±2 kJ/mol)

Start: C/N=C(/CN)CS
* CNC1(CN)CS1, activation energy 236 kJ/mol; energy change -8 kJ/mol
* CN/C(=C/N)CS, activation energy 267 kJ/mol; energy change 7 kJ/mol  ([1,3] hydrogen shift)
* C=NC(=C)CS.N, activation energy 325 kJ/mol; energy change 62 kJ/mol  (loss of ammonia)